Calculated relative energies of isomers, kcal/mol (electronic energies, gas phase; best shapes found; ±0.5 kcal/mol)

CC(Br)CO[SiH3]  0
OC(C[SiH3])CBr  21
OCC(Br)C[SiH3]  23